Isomers, calculated energies in kcal/mol (gas phase, electronic energies; best shapes found; ±0.5 kcal/mol)

isomer,energy
COC1(C)CCCO1,0
C=CCC(C)(O)OC,8
CO[C@@]1(C)C[C@H](C)O1,14

isomer,energy
CCN(C=S)CP(C)S,0
CCN1CP(C)SC1S,3
CC[NH+]1CP(C)SC1[S-],19